Lowest calculated barriers found (electronic energies, gas phase; reactants and products apart; ±0.8 kcal/mol)

Reactant: C=NC/N=C\Cl.S/C=C1/CN1
Product: S=CC1(CNC/N=C\Cl)CN1
Barrier: 14.4 kcal/mol
Reaction energy: -35.6 kcal/mol

Reactant: C=NC/N=C\Cl.S/C=C1/CN1
Product: SC(CNC/N=C\Cl)C1=NC1
Barrier: 19.4 kcal/mol
Reaction energy: -26.0 kcal/mol

Reactant: C=NC/N=C\Cl.S/C=C1/CN1
Product: Cl/C=N\CNCS/C=C1/CN1
Barrier: 20.4 kcal/mol
Reaction energy: -22.6 kcal/mol

Reactant: C=NC/N=C\Cl.S/C=C1/CN1
Product: C=NC/N=C\N1C/C1=C/S.Cl
Barrier: 24.4 kcal/mol
Reaction energy: -1.5 kcal/mol

Reactant: C=NC/N=C\Cl.S/C=C1/CN1
Product: CN(C/N=C\Cl)C1(C=S)CN1
Barrier: 27.0 kcal/mol
Reaction energy: -29.8 kcal/mol

Reactant: C=NC/N=C\Cl.S/C=C1/CN1
Product: C=N/C=N/[C@@H](Cl)[C@@]1(CS)CN1
Barrier: 30.7 kcal/mol
Reaction energy: -37.5 kcal/mol

Reactant: C=NC/N=C\Cl.S/C=C1/CN1
Product: C=NCN(CCl)C(S)C1=NC1
Barrier: 42.1 kcal/mol
Reaction energy: -15.6 kcal/mol